Isomers, calculated energies in kcal/mol (electronic energies, gas phase; best shapes found; ±0.6 kcal/mol)

| isomer | energy |
|---|---|
| OC1=C[C@H]2CSC[C@@H]12 | 0.0 |
| CSC/C=C/C=C=O | 5.0 |
| CS/C=C\CC=C=O | 9.4 |
| CSCC1C=CC1=O | 9.6 |
| CSCC1=CC=C1O | 53.0 |